[1,2] shift of a group, calculated barrier and reaction energy (gas phase, no zero-point energy; closed-shell steps only; from a machine-learned potential)

(barrier, reaction energy; kJ/mol)
CCN(O)PO>>CCN=[PH](O)O  180 ± 9  -227 ± 2
C[C@](O)(ON)[C@H](Cl)PCO>>CC(O)(C=[PH](Cl)CO)ON  200 ± 3  29 ± 3
CP[C@H]1C[C@]1(C)O>>C[PH]1=CCC1(C)O  217 ± 2  133 ± 2
CNCPC(Cl)C(C)C>>C=[PH](NC)C(Cl)C(C)C  308 ± 3  55 ± 3
C=C(N)C=C1C=CC(=[N+]([O-])[O-])C=C1>>C=C(N)[CH-]c1ccc(ON=O)cc1  321 ± 9  84 ± 4
CC(=O)c1c[n+](C)[c-]n1C>>C/N=C1\C=C(C(C)=O)N1C  358 ± 3  98 ± 3